Computed activation energies (electronic energies, gas phase; closed-shell steps only)

reactant: CN(CC(N)=O)C(=O)CB(O)O
product: CN1CC(=N)OC1(O)CB(O)O
barrier: 54 ± 1 kcal/mol

reactant: CN(CC(N)=O)C(=O)CB(O)O
product: CN(CC(=N)O)C(=O)CB(O)O
barrier: 54 ± 1 kcal/mol

reactant: CN(CC(N)=O)C(=O)CB(O)O
product: C/[N+](CC(=N)[O-])=C(\O)CB(O)O
barrier: 57 ± 1 kcal/mol

reactant: CN(CC(N)=O)C(=O)CB(O)O
product: CN(CC(N)=O)/C(O)=C/B(O)O
barrier: 61 ± 1 kcal/mol

reactant: CN(CC(N)=O)C(=O)CB(O)O
product: C=C(N)O.C=NC(=O)CB(O)O
barrier: 79 ± 1 kcal/mol

---

reactant: COCC(=O)N(C)CCCl
product: C=CN(C)C(=O)COC.Cl
barrier: 64 ± 1 kcal/mol

reactant: COCC(=O)N(C)CCCl
product: C.CN(CCCl)C(=O)C=O
barrier: 90 ± 2 kcal/mol

reactant: COCC(=O)N(C)CCCl
product: CN(CCCl)COCC=O
barrier: 91 ± 1 kcal/mol

---

reactant: CC(=O)N(C)Cc1ccc(N)cc1
product: CC(=O)N(C)CC1=CCC(=N)C=C1
barrier: 82 ± 1 kcal/mol

---

reactant: CC(=O)N(C)CC(F)F
product: C=C(O)N(C)CC(F)F
barrier: 65 ± 1 kcal/mol

reactant: CC(=O)N(C)CC(F)F
product: CC(=O)N(C)/C=C/F.F
barrier: 73 ± 1 kcal/mol

reactant: CC(=O)N(C)CC(F)F
product: C=C([O-])[NH+](C)CC(F)F
barrier: 74 ± 1 kcal/mol

reactant: CC(=O)N(C)CC(F)F
product: C/N=C(/C)O.C=C(F)F
barrier: 87 ± 1 kcal/mol

reactant: CC(=O)N(C)CC(F)F
product: C=NCC(F)F.CC=O
barrier: 90 ± 1 kcal/mol

reactant: CC(=O)N(C)CC(F)F
product: C/N=C/C(F)F.C[C]O
barrier: 91 ± 1 kcal/mol

reactant: CC(=O)N(C)CC(F)F
product: CO/C(C)=N\CC(F)F
barrier: 100 ± 1 kcal/mol

---

reactant: CSCN(C)C(=O)Cc1cccs1
product: CSCN(C)C(=O)/C=C1/CC=CS1
barrier: 89 ± 1 kcal/mol

---

reactant: C=C(C)CN(C)C(=O)C[SiH3]
product: C=C(C)CO/C(C[SiH3])=N/C
barrier: 58 ± 1 kcal/mol

reactant: C=C(C)CN(C)C(=O)C[SiH3]
product: CC1CCN(C(=O)C[SiH3])C1
barrier: 77 ± 2 kcal/mol

reactant: C=C(C)CN(C)C(=O)C[SiH3]
product: CN1CC(C)(C)C([SiH3])C1=O
barrier: 84 ± 1 kcal/mol

reactant: C=C(C)CN(C)C(=O)C[SiH3]
product: CC/C(C)=C\N=C(/O)C[SiH3]
barrier: 94 ± 1 kcal/mol

reactant: C=C(C)CN(C)C(=O)C[SiH3]
product: C=C(C)CN(C)C(=O)[SiH2]C
barrier: 118 ± 2 kcal/mol

---

reactant: CN(CC=O)C(=O)CCC#N
product: C=CO.C=NC(=O)CCC#N
barrier: 68 ± 1 kcal/mol

reactant: CN(CC=O)C(=O)CCC#N
product: C[NH+](CC=O)/C([O-])=C/CC#N
barrier: 75 ± 1 kcal/mol

reactant: CN(CC=O)C(=O)CCC#N
product: C/N=C(/O)CCC#N.C=C=O
barrier: 87 ± 1 kcal/mol

reactant: CN(CC=O)C(=O)CCC#N
product: CN(CC=O)C(=O)CC=C=N
barrier: 97 ± 1 kcal/mol

reactant: CN(CC=O)C(=O)CCC#N
product: CN(CC=O)C(=O)C1CC1=N
barrier: 103 ± 1 kcal/mol

reactant: CN(CC=O)C(=O)CCC#N
product: C=CC(=O)N(C)CC=O.[C-]#[NH+]
barrier: 106 ± 1 kcal/mol

---

reactant: CN(CC(N)=O)C(=O)COC(F)(F)F
product: CN(CC(=N)O)C(=O)COC(F)(F)F
barrier: 51 ± 1 kcal/mol

reactant: CN(CC(N)=O)C(=O)COC(F)(F)F
product: CN(C)C(=O)COC(F)(F)F.N=C=O
barrier: 89 ± 1 kcal/mol

reactant: CN(CC(N)=O)C(=O)COC(F)(F)F
product: CN1C[C@@H](N)O[C@@H](OC(F)(F)F)C1=O
barrier: 111 ± 1 kcal/mol

---

reactant: CC(=O)NCC(=O)N(C)C
product: C=C1NCC(O)(N(C)C)O1
barrier: 58 ± 1 kcal/mol

reactant: CC(=O)NCC(=O)N(C)C
product: C=C(O)NCC(=O)N(C)C
barrier: 67 ± 1 kcal/mol

reactant: CC(=O)NCC(=O)N(C)C
product: CC(=O)N/C=C(\[O-])[NH+](C)C
barrier: 71 ± 1 kcal/mol

reactant: CC(=O)NCC(=O)N(C)C
product: C=C=O.CN(C)C(=O)CN
barrier: 76 ± 1 kcal/mol

reactant: CC(=O)NCC(=O)N(C)C
product: C.CN(C)C(=O)CN=C=O
barrier: 92 ± 1 kcal/mol

---

reactant: CN(C)CC(=O)N(C)C
product: CN(C)/C=C(\O)N(C)C
barrier: 69 ± 1 kcal/mol

reactant: CN(C)CC(=O)N(C)C
product: CN(C)/C=C(\[O-])[NH+](C)C
barrier: 71 ± 1 kcal/mol

reactant: CN(C)CC(=O)N(C)C
product: C=C(O)N(C)C.C=NC
barrier: 74 ± 1 kcal/mol

reactant: CN(C)CC(=O)N(C)C
product: C/N=C(\CN(C)C)OC
barrier: 74 ± 1 kcal/mol

reactant: CN(C)CC(=O)N(C)C
product: C=NC.CN(C)CC=O
barrier: 92 ± 1 kcal/mol

---

reactant: C#CCCC(=O)N(C)COc1ccccc1
product: C#CC/C=C(\O)N(C)COc1ccccc1
barrier: 70 ± 1 kcal/mol

---

reactant: CC(=O)NCN(C)C(C)=O
product: C/N=C(\C)O.C=NC(C)=O
barrier: 43 ± 1 kcal/mol

reactant: CC(=O)NCN(C)C(C)=O
product: CC(=O)N(C)C/N=C(\C)O
barrier: 49 ± 1 kcal/mol

reactant: CC(=O)NCN(C)C(C)=O
product: CC(=O)[NH+](C)C/N=C(/C)[O-]
barrier: 59 ± 1 kcal/mol

reactant: CC(=O)NCN(C)C(C)=O
product: C=NC(C)=O.CNC(C)=O
barrier: 63 ± 1 kcal/mol

reactant: CC(=O)NCN(C)C(C)=O
product: C=C(O)NCN(C)C(C)=O
barrier: 67 ± 1 kcal/mol

reactant: CC(=O)NCN(C)C(C)=O
product: C.CC(=O)N(C)CN=C=O
barrier: 90 ± 1 kcal/mol